Calculated barriers (electronic energies, gas phase; closed-shell steps only; ±0.5 kcal/mol)

[BH3-][N+]#CC#CC

| product | barrier (kcal/mol) | kind |
|---|---|---|
| BN=CC#CC | 25 | [1,3] hydrogen shift |
| CC#CC1=[NH+][BH2-]1 | 47 |  |
| [BH3-][NH+]=C=C=C=C | 95 | [1,5] hydrogen shift |

C[C@]12C[C@@]1(C)C(=C=O)C2=O

| product | barrier (kcal/mol) | kind |
|---|---|---|
| C=C1CC(C)=C(C=O)C1=O | 62 |  |
| C=C1CC1(C)C(=O)C#CO | 67 |  |
| CC1=C(C)C1.O=C=C=C=O | 68 | retro-[2+2] cycloaddition |
| CC1=CC(C)=C(C=O)C1=O | 80 |  |